Loss of formaldehyde: 10 computed examples (electronic energies, gas phase; products apart; closed-shell steps only; from a machine-learned potential)

barrier, reaction energy in kJ/mol
CC(C)C(C)OCCO>>C=O.COC(C)C(C)C  437 ± 2  94 ± 2
NC1CS/C1=N\CO>>C=O.N=C1SCC1N  202 ± 2  76 ± 2
CCOC(CC)(CC)CO>>C=O.CCOC(CC)CC  394 ± 2  87 ± 2
CC(C)C(CO)P(C)C>>C=O.CC(C)CP(C)C  378 ± 3  68 ± 3
C=C(C)C(C)(C=S)OC>>C=O.CC(C)=C(C)C=S  195 ± 3  16 ± 3
OCOCCC#CCSCO>>C=O.OCCC#CCSCO  208 ± 3  79 ± 3
C[C@H](CO)[C@@H]1OCNCC1=O>>C=O.CCC1OCNCC1=O  392 ± 3  83 ± 3
C=C(OCO)C(N)CON>>C=C(O)C(N)CON.C=O  215 ± 3  51 ± 3
C=C(CO)[C@H](C)C(=O)[C@H](C)Cl>>C=C[C@H](C)C(=O)[C@H](C)Cl.C=O  397 ± 3  91 ± 3
BOC(=C=C(F)C#C)OC>>BOC#CC(F)C#C.C=O  264 ± 3  127 ± 3